[1,3] hydrogen shift: 10 computed examples (electronic energies, gas phase; closed-shell steps only; ±0.7 kcal/mol)

barrier, reaction energy in kcal/mol
CCNCC(=C=N)N1CC1 → CCN/C=C(/[C-]=N)[NH+]1CC1: 74.1, +56.5
CCC(N)C(=O)S → CCC(N)C(O)=S: 32.5, +1.6
CC(=O)N1OCSCC1F → C=C(O)N1OCSCC1F: 73.7, +26.2
[BH3-]N(C#[NH+])CC(=O)OC → BN(C=N)CC(=O)OC: 17.6, -41.8
C[C@@]1(F)CCC[C@@H]1C=O → CC1(F)CCC/C1=C/O: 69.8, +6.1
CCCN(N)C(C)=S → CC[CH-]N([NH3+])C(C)=S: 70.8, +68.5
C=C(CF)CC(=O)C(C)C → C/C(=C/C(=O)C(C)C)CF: 78.8, -3.6
CO/N=C1/COCC(=O)C1 → CO/N=C1/COC=C(O)C1: 70.1, +8.5
COC(=O)C(C=[N+](C)C)CN → C=[N+](C)CC(CN)C(=O)OC: 86.3, +2.7
CNC(C)(C[SiH2]C)C(C)=S → C=C(S)C(C)(C[SiH2]C)NC: 62.0, +6.4